Computed barriers and reaction energies (gas phase, electronic energies; relative to separate molecules)

COC(=O)/C=C/C[CH:1]=[CH2:2].C[OH:3]>>COC(=O)/C=C/C[CH:1]([CH3:2])[O:3]C
broken O3–H4; formed C1–O3, C2–H4
Ea = 50.2 ± 0.5 kcal/mol   ΔE -19.2 ± 0.5 kcal/mol

COC(=O)/C=C/C[CH:1]=[CH2:2].C[OH:3]>>COC(=O)/C=C/C[CH2:1][CH2:2][O:3]C
broken O3–H4; formed C1–H4, C2–O3
Ea = 57.8 ± 0.4 kcal/mol   ΔE -17.8 ± 0.4 kcal/mol

C=CC/[CH:1]=[CH:2]/C(=O)OC.C[OH:3]>>C=CC[CH2:1][CH:2](C(=O)OC)[O:3]C
broken O3–H4; formed C1–H4, C2–O3
Ea = 59.0 ± 0.4 kcal/mol   ΔE -13.5 ± 0.4 kcal/mol

---

COC(/C=[CH:1]/c1ccc(OC)cc1)=[O:2].[ClH:3]>>CO/C(=C/[CH:1](c1ccc(OC)cc1)[Cl:3])[OH:2]
broken Cl3–H4; formed C1–Cl3, O2–H4
Ea = 16.9 ± 1.1 kcal/mol   ΔE +11.8 ± 1.1 kcal/mol